Lowest calculated barriers found (electronic energies, gas phase; relative to separate molecules; machine-learned potential, ±1.2 kJ/mol)

CC=C=O.O=CO

| product | barrier (kJ/mol) | reaction energy (kJ/mol) | kind |
|---|---|---|---|
| C/C=C(\O)OC=O | 43 | -42 | addition |
| CCC(=O)OC=O | 60 | -106 | addition |
| C[C@@H]1C(=O)O[C@@H]1O | 126 | -73 | [2+2] cycloaddition |
| CC(C=O)C(=O)O | 162 | -113 |  |
| CC#COC(O)O | 193 | 119 | addition |
| C=CC(=O)OCO | 206 | -59 | addition |
| C=CC(=O)C(O)O | 217 | -16 | addition |